Isomers by computed energy, kJ/mol (gas phase, no zero-point energy; best shapes found; ±3 kJ/mol)

C/N=C(\Br)C(F)C=N < N=C[C@H](F)[C@@]1(Br)CN1 < [CH2-]/[NH+]=C(/Br)C(F)C=N
0, 61, 152

CN1CC(=N)CC(=N)C1=O < CN(C)C1=NNC(=C=O)C1 < CNCC1=CC(=C=O)NN1 < CN1CC12CC(=C=O)NN2
0, 193, 235, 285

C=C(N)N=C=C=C=NC < C/N=C1\C#CN=C(N)C1 < CN1[C]C#CN=C(N)C1
0, 44, 172

CCNN/N=C/C(C)=S < CCNN/N=C\C(C)=S < CC/N=[N+](\[NH-])CC(C)=S < CC/N=[NH+]\[N-]CC(C)=S < CC/N=[NH+]/[N-]CC(C)=S < CCN1NN1CC(C)=S
0, 25, 30, 42, 43, 129

CCC[C@H](N)[C@H](S)CC < CC[C@H](CN)[C@H](S)CC < CC[C@H](CN)[C@@H](C)CS
0, 8, 17

O=C=NCCCSS < O=C1NCC1CSS < OC1=NCC1CSS < C=N/C(O)=C/CSS < OC12NCC1CS2=S
0, 31, 98, 106, 161